Addition, calculated reaction energy and barrier (electronic energies, gas phase; relative to separate molecules; closed-shell steps only)

reaction energy, barrier in kJ/mol
C1=CSNC1.C1CC2=C(N1)ON2 → C1C[C@]2([C@H]3CNSC3)NOC2=N1: -204 ± 4, 129 ± 4
Cn1cnnc1.O=NC1=CCS1 → O/N=C1/SCC1Cn1cnnc1: -186 ± 4, 182 ± 4
Cc1cc(=S)n(Br)s1.SC1CC=CO1 → C[C@H]1C=C(SS[C@@H]2CC=CO2)N(Br)S1: -36 ± 4, 239 ± 4
C=NC#CNN.F[C@H]1O[C@H]2S[C@@H]12 → NNC=C=NC[C@@]12O[C@H](F)[C@@H]1S2: -154 ± 4, 225 ± 4
C=C1OC1=C=O.CC12C=C1C2 → C[C@]12C=C1[C@H]2C[C@H]1OC1=C=O: -139 ± 2, 99 ± 2
C#CC(O)F.CC(O)C(=N)S → C[C@H](O)[C@](N)(S)C=C=C(O)F: -59 ± 3, 167 ± 3
C=C=CCCl.NNC(=S)Cl → NNC(S)(Cl)CC#CCCl: -29 ± 3, 182 ± 3
BC1=C(C)CO1.CC=C=C=CS → C=CC([BH2-]C1=[O+]CC1C)=C=CS: -95 ± 4, 69 ± 4
CC1(O)C=C1.OC#CCP → C[C@]1(O)C[C@@H]1C(=C=O)CP: -320 ± 3, 41 ± 3
CCNN(C)O.O=C(F)CS → CCN(N(C)O)C(O)(F)CS: -22 ± 3, 175 ± 3
O=C=C1NC1Br.S=C(Br)C1=CC1 → O=C=C1N[C@]1(Br)[C@H]1C/C1=C(/S)Br: -159 ± 4, 176 ± 4
O=C(F)C(=O)F.S=CCCl → O=C(F)C(O)(F)S/C=C\Cl: -36 ± 3, 115 ± 3
CC#CC(C)P.OC[C@H]1N[C@H]1F → C/C(=C\[C@H](C)P)OC[C@H]1N[C@H]1F: -106 ± 4, 225 ± 4
C=CC(=N)SC.C=CC(N)(N)O → C/C=C(/N/C=C/C(N)(N)O)SC: -61 ± 4, 358 ± 9
BC(=C)N.C[Si](O)(O)CO → BC(N)COC[Si](C)(O)O: -20 ± 3, 281 ± 3